Loss of ketene: 6 computed examples (electronic energies, gas phase; closed-shell steps only; ±0.7 kcal/mol)

barrier in kcal/mol
C=C(O)OC(=N)CSC | C=C=O.CSCC(N)=O | 12.2
C=C(O)O/C(=N\N)SB(O)O | C=C=O.NNC(=O)SB(O)O | 41.7
C=C(O)O/C(=N\N)SB(O)O | C=C=O.N/N=C(\O)SB(O)O | 48.5
CC(=O)N=C=CN | C=C=O.N#CCN | 49.1
CC(=O)[C@H](C(=O)F)[C@@H](C)O | C=C=O.CC(O)/C=C(\O)F | 73.0
C=C(O)C(C)(C=O)NC | C=C=O.CNC(C)C=O | 79.3